Loss of acetylene, calculated (electronic energies, gas phase; products apart; closed-shell steps only; machine-learned potential, ±2 kJ/mol)

barrier, reaction energy in kJ/mol
- C=CO/C=C/CS → C#C.O=CCCS: 263, 93
- C#CC(C)(N)C(=C)C → C#C.C=C(C)C(C)=N: 280, 64
- C=CC/C(C)=C\SCO → C#C.C=C(C)CSCO: 308, 163
- C=CC(C#CC)SN → C#C.CC=C=CSN: 308, 170
- C=COC(NC)SC → C#C.CNC(O)SC: 339, 128
- C=CO/C=C/CS → C#C.O/C=C/CS: 351, 129